Loss of hydrogen, calculated barrier (electronic energies, gas phase; closed-shell steps only)

(barrier; kcal/mol)
O=C=NC(CO)CCO → O=C=NC(C=O)CCO.[H][H]: 92.9 ± 0.6
C[OH+]CO → C=[O+]CO.[H][H]: 68.8 ± 0.3
C[OH+]CO → COC=[OH+].[H][H]: 67.7 ± 0.2
C=[N+](CCC(=O)O)[BH-](C)C → CB(C)N1CC=C(O)OC1.[H][H]: 47.4 ± 0.7
CC(C)=C1NN1C → C=C(C)C1=NN1C.[H][H]: 72.7 ± 0.5
OCN1CSC1 → OC[N+]1=CS[CH-]1.[H][H]: 70.8 ± 0.4
CCCN[SiH](CC)CO → CCCN[Si]1(CC)CO1.[H][H]: 55.3 ± 0.6
CN1CC(Cl)C1 → C[N+]1=CC(Cl)[CH-]1.[H][H]: 80.0 ± 0.4
C[C@@H](CF)[C@H](F)S → CC(CF)C(F)=S.[H][H]: 84.9 ± 0.5
CCB(N)CC=O → NB1CCC(=O)C1.[H][H]: 92.4 ± 0.5